Calculated reactions, lowest barriers found (gas phase, no zero-point energy; products apart; from a machine-learned potential)

product, barrier, reaction energy (kcal/mol)

C=CC(OC/C=C\OC)P(C)C
C/C=C/P(C)C.CO/C=C\C=O	45 ± 1	-2 ± 1
C/C=C/OC/C=C\OC.C=PC	49 ± 1	27 ± 1
C=CC(OC/C=C\CC(C)=O)C(=O)O
C/C=C/C(=O)O.CC(=O)C/C=C\C=O	43 ± 1	-4 ± 1
C=C/C=C/C(C)=O.C=CC(O)C(=O)O	64 ± 1	6 ± 1
C=CC(OC/C=C\C=C(\C)O)C(=O)O	74 ± 1	8 ± 1  ([1,3] hydrogen shift)
C=C[C@H](OC[C@@H]1C=C[C@H](C)O1)C(=O)O	82 ± 1	3 ± 1
C=CC([SiH3])OC/C=C/OC(F)(F)F
C/C=C/[SiH3].O=C/C=C/OC(F)(F)F	42 ± 1	-5 ± 1
C=CC(=O)[SiH3].C=CCOC(F)(F)F	46 ± 1	3 ± 1
C=CC[SiH2]OC/C=C/OC(F)(F)F	54 ± 1	-42 ± 1
FC(F)(F)O[C@H]1C[C@H]2[C@@H]1CO[C@@H]2[SiH3]	58 ± 2	-20 ± 1
C=C1[C@H](COC(F)(F)F)CO[C@H]1[SiH3]	63 ± 1	-22 ± 1
FC(F)(F)O/C=C1\CCC([SiH3])OC1	104 ± 1	-23 ± 1